Easiest reactions found, calculated (gas phase, electronic energies; reactants and products apart; closed-shell steps only; from a machine-learned potential)

Reactions of CCC1=C(N)SC(=O)CN1

| product | barrier (kcal/mol) | reaction energy (kcal/mol) |
|---|---|---|
| C=C=O.CCC(=N)C(N)=S | 59.8 ± 0.8 | +19.9 ± 0.7 |
| CCC(NC=C=O)C(N)=S | 64.0 ± 0.7 | +19.1 ± 0.7 |
| CC/C(=N/CC=O)C(N)=S | 72.0 ± 0.7 | +6.6 ± 0.7 |
| C/C=C(\NCC=O)C(N)=S | 73.3 ± 0.7 | +9.2 ± 0.7 |

Reactions of CCN(C)[C@@H]1NS[C@@H]1N

| product | barrier (kcal/mol) | reaction energy (kcal/mol) |
|---|---|---|
| CCN(C)C(C=N)NS | 31.3 ± 0.7 | -1.4 ± 0.6 |

Reactions of c1coc(C2CN=NN2)c1

| product | barrier (kcal/mol) | reaction energy (kcal/mol) |
|---|---|---|
| C=Cc1ccco1.[N-]=[N+]=N | 42.4 ± 0.7 | +20.9 ± 0.7 |
| [N-]=[N+]=CC(N)c1ccco1 | 63.1 ± 0.7 | +7.7 ± 0.7 |
| C=NN1NC=C2OC=CC21 | 79.2 ± 0.7 | +48.9 ± 0.7 |
| c1c[nH]nn1.c1ccoc1 | 81.3 ± 2.1 | -0.2 ± 0.7 |
| N=N/N=C\Cc1ccco1 | 83.6 ± 0.7 | +18.3 ± 0.7 |

Reactions of NC[SiH2]O/C([SiH3])=C/CO

| product | barrier (kcal/mol) | reaction energy (kcal/mol) |
|---|---|---|
| NC[SiH2]OC1=CCO[SiH2]1.[H][H] | 39.9 ± 0.6 | -12.8 ± 0.6 |
| OCCC1([SiH3])NC[SiH2]O1 | 55.3 ± 0.7 | -12.8 ± 0.6 |
| C=CC(=[SiH2])O[SiH2]CN.O | 67.2 ± 0.6 | +28.4 ± 0.6 |
| NC[SiH2]O.OCC#C[SiH3] | 73.8 ± 0.6 | +17.9 ± 0.6 |
| C=C([SiH3])O[SiH2]CN.C=O | 74.0 ± 2.1 | +18.8 ± 0.6 |
| NC[SiH2]O[C@@H]([SiH3])[C@@H]1CO1 | 75.4 ± 0.6 | +13.7 ± 0.6 |

Reactions of NC1=C=C(S)C=C1

| product | barrier (kcal/mol) | reaction energy (kcal/mol) |
|---|---|---|
| NC1=CC(=S)C=C1 | 15.2 ± 0.6 | -59.5 ± 0.6 |
| N=C1C=CC(S)=C1 | 25.1 ± 0.6 | -53.4 ± 0.5 |

Reactions of C1=NC=C2CC12.CC1=CSC1

| product | barrier (kcal/mol) | reaction energy (kcal/mol) |
|---|---|---|
| C[C@@]1([C@H]2[N-]C=C3C[C@H]32)C=[S+]C1 | 22.2 ± 2.2 | +13.9 ± 2.1 |
| C[C@@H]1CS[C@H]1[C@@H]1N=CC2=C1C2 | 45.6 ± 0.8 | -8.2 ± 0.8 |

Reactions of C#COC(C)C=N

| product | barrier (kcal/mol) | reaction energy (kcal/mol) |
|---|---|---|
| C/C=C/NC=C=O | 26.9 ± 0.5 | -26.3 ± 0.5 |
| C=C=O.C=CC=N | 29.8 ± 0.5 | -18.7 ± 0.5 |
| C=C=O.CC=C=N | 44.4 ± 0.5 | -11.5 ± 0.5 |
| C[C@@H]1N[C@H]1C=C=O | 49.0 ± 0.5 | -25.9 ± 0.5 |
| C#CO/C(C)=C/N | 69.1 ± 0.5 | +1.9 ± 0.5 |

Reactions of C#Cc1nnn(O)c1C.CC(S)=C(O)O

| product | barrier (kcal/mol) | reaction energy (kcal/mol) |
|---|---|---|
| C=C(S)C(O)(O)/C=C/c1nnn(O)c1C | 36.6 ± 1.1 | -33.6 ± 1.1 |
| C#C[C@@H]1N=NN(O)[C@@]1(C)C(O)(O)C(C)=S | 37.2 ± 1.1 | +9.6 ± 1.1 |

Reactions of C#CC(=C)C#C.O[SiH2]S

| product | barrier (kcal/mol) | reaction energy (kcal/mol) |
|---|---|---|
| C#CC(=C=C)CS[SiH2]O | 35.8 ± 0.6 | -21.6 ± 0.6 |
| C#CC(=C=C)C[SiH](O)S | 36.0 ± 0.6 | -35.3 ± 0.6 |
| C#CC(=C=C)CO[SiH2]S | 55.5 ± 0.7 | -12.2 ± 0.6 |
| C#CC(C#C)CO[SiH2]S | 56.7 ± 0.6 | -7.8 ± 0.6 |
| C#CC(C)=C=CO[SiH2]S | 60.4 ± 0.7 | -13.7 ± 0.6 |

Reactions of O=C(O)CC(Cl)NO

| product | barrier (kcal/mol) | reaction energy (kcal/mol) |
|---|---|---|
| Cl.O=C(O)C/C=N\O | 32.3 ± 0.6 | +6.9 ± 0.6 |
| OC1(O)CC(Cl)NO1 | 45.5 ± 0.6 | +8.6 ± 0.6 |
| O=C(O)CC(Cl)[NH2+][O-] | 54.5 ± 0.6 | +21.8 ± 0.6 |
| N=C(Cl)CC(=O)O.O | 64.9 ± 0.6 | -26.4 ± 0.6 |
| CC(=O)O.O/N=C/Cl | 106.2 ± 0.6 | +15.9 ± 0.6 |

Reactions of S=C=NC1CC1

| product | barrier (kcal/mol) | reaction energy (kcal/mol) |
|---|---|---|
| C=CCSC#N | 58.7 ± 0.4 | -2.9 ± 0.4 |
| S=C1CCC=N1 | 63.4 ± 0.4 | -11.0 ± 0.4 |
| C/C=C/N=C=S | 63.5 ± 2.0 | -10.9 ± 0.4 |
| C1=CC1.N#CS | 64.9 ± 0.4 | +55.4 ± 0.4 |
| C=C/C=N\C=S | 69.9 ± 0.4 | +8.9 ± 0.4 |
| C=C(C)N=C=S | 72.4 ± 2.0 | -12.9 ± 0.4 |
| S=CN=C1CC1 | 88.6 ± 0.4 | +32.2 ± 0.4 |
| SC1=NC12CC2 | 97.6 ± 0.4 | +45.9 ± 0.4 |

Reactions of CNC#CC1(C)CN1

| product | barrier (kcal/mol) | reaction energy (kcal/mol) |
|---|---|---|
| C=C(C#CNC)CN | 62.6 ± 0.6 | -10.9 ± 0.6 |
| CNC=C=C(C)C=N | 68.7 ± 0.6 | -21.7 ± 0.6 |
| C/N=C(\C)C#CNC | 69.5 ± 0.6 | -10.9 ± 0.6 |
| CN/C=C1/N2CC12C | 86.3 ± 0.6 | +8.7 ± 0.6 |